Calculated relative energies of isomers, kJ/mol (gas phase, electronic energies; best shapes found; ±3 kJ/mol)

| isomer | energy |
|---|---|
| CC(=S)CN(C)COCS | 0 |
| CCN1CC(C)SSCO1 | 17 |
| CCN(CC(C)=S)OCS | 112 |
| CCN(/C=C(\C)S)OCS | 121 |

| isomer | energy |
|---|---|
| O=Cc1ncco1 | 0 |
| O=C=C1N=CCO1 | 146 |
| O=C=C=NCC=O | 225 |
| [C-]#[N+]C(=C=O)OC | 245 |

| isomer | energy |
|---|---|
| CC(C)CCC1CP1 | 0 |
| CC(=P)CCC(C)C | 0 |
| C=C(P)CCC(C)C | 15 |

| isomer | energy |
|---|---|
| C=N/C(S)=C(F)\C(N)=C(/C)N | 0 |
| C=N/C=C(F)\C(N)=C(\N)CS | 7 |
| C=NC(S)/C(F)=C(\N)C(=C)N | 33 |

| isomer | energy |
|---|---|
| C=C1C[C@@H](N)B(C)[C@H]1C | 0 |
| C=C(C)C(C)B(C)C=N | 46 |
| C=C(CC=N)C(C)BC | 69 |
| C=CC(=C)CC(N)BC | 92 |

| isomer | energy |
|---|---|
| CC1CS/C(=C/Br)S1 | 0 |
| BrC=C1SCCCS1 | 19 |
| C=CCC(Br)C(=S)S | 62 |
| S=C(S)C(Br)C1CC1 | 87 |
| C=CCS/C(S)=C/Br | 95 |

| isomer | energy |
|---|---|
| CC(=O)OCCON(C)C | 0 |
| CON(C)CCOC(C)=O | 7 |
| CC(=O)OCC[N+](C)(C)[O-] | 40 |

| isomer | energy |
|---|---|
| CCC(=O)CC(C)(C)N | 0 |
| COC1CNC(C)(C)C1 | 70 |
| C=C(O)CC(C)(C)NC | 79 |
| C=C(CC(C)(C)N)OC | 88 |
| COC1(C)CC(C)(C)N1 | 107 |

| isomer | energy |
|---|---|
| O[C@@H]1OCNCC[C@@H]1[SiH3] | 0 |
| CN1CO[C@@H](O)[C@]1(C)[SiH3] | 32 |
| C=C([SiH3])C(O)OCNC | 61 |

| isomer | energy |
|---|---|
| CC(=N)C(O)CC(=O)F | 0 |
| N=C1C[C@@](O)(F)C[C@@H]1O | 17 |
| NC1=C(O)CC(O)(F)C1 | 25 |
| N[C@@]12C[C@@](O)(F)C[C@@H]1O2 | 75 |